Calculated reaction path (gas phase, no zero-point energy; from a machine-learned potential, ±1.5 kJ/mol)

C/C=C(\C)C(C)OCO → C/C=C(\C)CC.O=CO (loss of formic acid)

23
reactant, positions in Å
C -1.3 2.0 1.8
C -0.2 1.2 1.1
C -0.3 -0.0 0.5
C -1.6 -0.9 0.5
C 0.9 -0.6 -0.2
C 1.3 -1.9 0.4
O 0.6 -0.9 -1.5
C 0.5 0.3 -2.3
O 1.7 1.0 -2.5
H -2.2 1.4 1.9
H -1.4 2.9 1.4
H -0.9 2.1 2.8
H 0.7 1.7 1.0
H -1.7 -1.3 -0.5
H -1.5 -1.7 1.2
H -2.4 -0.3 0.8
H 1.7 0.1 -0.1
H 1.5 -1.8 1.5
H 0.5 -2.7 0.3
H 2.2 -2.3 -0.1
H -0.2 1.0 -1.9
H 0.1 -0.0 -3.3
H 2.3 0.4 -2.9

23
transition state, 183 kJ/mol above the reactant
C -1.4 2.0 0.7
C -0.2 1.2 0.5
C -0.1 -0.2 0.8
C -1.4 -1.0 1.0
C 1.1 -0.8 0.4
C 1.3 -2.3 0.5
O 0.8 -0.7 -1.6
C 0.5 0.5 -2.0
O 1.5 1.4 -2.2
H -2.3 1.5 0.4
H -1.3 3.0 0.1
H -1.5 2.3 1.7
H 0.8 1.7 0.5
H -1.9 -1.2 0.1
H -1.1 -1.9 1.5
H -2.0 -0.4 1.7
H 1.9 -0.2 0.3
H 1.6 -2.6 1.5
H 0.4 -2.8 0.2
H 2.1 -2.5 -0.2
H -0.1 1.0 -1.0
H -0.3 0.6 -2.7
H 2.3 0.9 -2.2

23
product, -44 kJ/mol relative to the reactant
C -1.4 2.2 1.2
C -0.4 1.6 0.2
C -0.3 0.1 0.4
C -1.5 -0.7 0.2
C 0.9 -0.4 0.8
C 1.3 -1.8 1.0
O 1.1 -2.0 -2.3
C 1.0 -0.8 -2.4
O 2.0 0.0 -2.6
H -2.4 1.8 1.1
H -1.5 3.3 1.0
H -1.1 2.1 2.2
H 0.5 2.1 0.3
H -2.0 -0.4 -0.7
H -1.3 -1.8 0.1
H -2.2 -0.6 1.0
H 1.7 0.3 0.9
H 1.8 -1.9 2.0
H 0.4 -2.5 1.0
H 2.0 -2.2 0.3
H -0.8 1.8 -0.8
H 0.0 -0.3 -2.4
H 2.8 -0.5 -2.6

Bond lengths, start to saddle to product (Å; atoms in order): C5-O7 1.44, 2.00, 3.52; C8-H21 1.09, 1.27, 3.56; C2-H21 2.93, 1.46, 1.10